Computed reactions, easiest found (gas phase, no zero-point energy; reactants and products apart; closed-shell steps only)

# CC(O)(O)N=O.CC1BCCC1
* CC1CCC2[BH-]1[OH+]C(C)(O)N2O, energy change -33 ± 1 kcal/mol, activation energy 64 ± 1 kcal/mol
* C/C(O)=N/O.CC1BC=CC1.O, energy change -12 ± 1 kcal/mol, activation energy 69 ± 2 kcal/mol
# C=C(COC)C(S)(C=N)C=S
* C=C(COC)C1(C=N)CSS1, energy change -8 ± 1 kcal/mol, activation energy 44 ± 2 kcal/mol
* C=C(C)C(S)(C=N)C=S.C=O, energy change 7 ± 1 kcal/mol, activation energy 49 ± 1 kcal/mol
* CO/C=C1/CNCC1(S)C=S, energy change -10 ± 1 kcal/mol, activation energy 67 ± 2 kcal/mol